Calculated barriers (electronic energies, gas phase; relative to separate molecules; ±0.7 kcal/mol)

From CC(=C=O)C(F)=C=C=S
→ CC1=C(F)C(=C=S)C1=O: barrier 11.0 kcal/mol  (ring closure (ring of 4))
→ CC(=C=C=C=S)C(=O)F: barrier 25.6 kcal/mol  ([1,3] shift of a group)
→ O=CC1=C(F)C(=C=S)C1: barrier 77.5 kcal/mol
→ CC#COC(=S)C#CF: barrier 81.9 kcal/mol  ([3,3] sigmatropic shift)

---

From C=CCOP(=O)(O)O.Cl
→ CC(Cl)COP(=O)(O)O: barrier 31.9 kcal/mol  (addition)
→ O=P(O)(O)OCCCCl: barrier 35.0 kcal/mol  (addition)

---

From C1=NCP1.C=C(C)N(C)C
→ CN(C)C(C)(C)P1C=NC1: barrier 27.6 kcal/mol  (addition)
→ CN(C)C(C)(C)C1N=CP1: barrier 32.6 kcal/mol  (addition)